Loss of water, calculated (gas phase, no zero-point energy; products apart; closed-shell steps only; machine-learned potential)

reaction energy, barrier in kJ/mol
C/N=C(\Cl)C(O)NC>>C/N=C(Cl)/C=N/C.O  40 ± 2  249 ± 2
OB(O)[C@H](O)[C@H](O)Cc1ccc(C(F)(F)F)cc1>>O.OB(O)/C(O)=C/Cc1ccc(C(F)(F)F)cc1  39 ± 5  284 ± 5
CP(C)[C@H](O)[C@@H](O)CB(O)O>>CP(C)C(O)/C=C/B(O)O.O  74 ± 3  295 ± 3
NCC[C@H](O)[C@@H](O)CN>>NC/C=C/C(O)CN.O  68 ± 3  295 ± 3
CC(C)(C)CC(O)CO>>CC(C)(C)C/C=C\O.O  43 ± 2  310 ± 2
CC#C[C@H](O)[C@H](O)CC(F)F>>CC#C/C(O)=C/CC(F)F.O  37 ± 3  311 ± 3
CC[C@H](O)[C@@H](C)O>>CC/C=C(/C)O.O  42 ± 1  315 ± 1
C[C@H](O)[C@@H](O)F>>C=CC(O)F.O  81 ± 2  316 ± 2
COCCC(O)CO>>C=C(O)CCOC.O  21 ± 1  323 ± 1
CC(O)C(O)O>>C/C(O)=C\O.O  94 ± 1  325 ± 1
CS(=O)(=O)C[C@H](O)[C@@H](O)CCl>>CS(=O)(=O)C/C(O)=C\CCl.O  56 ± 3  340 ± 3
N#CC[C@H](O)[C@@H](O)CC(F)(F)F>>N#CC/C=C(/O)CC(F)(F)F.O  60 ± 4  341 ± 4
CS(=O)(=O)[C@H](O)[C@H](O)CF>>CS(=O)(=O)/C=C(\O)CF.O  18 ± 3  344 ± 3
COCC[C@H](O)[C@H](O)CO>>C=C(O)C(O)CCOC.O  39 ± 2  347 ± 2
C[C@H](O)[C@@H](O)OC(F)(F)F>>C/C(O)=C\OC(F)(F)F.O  81 ± 3  349 ± 3